Isomers, calculated energies in kcal/mol (gas phase, no zero-point energy; best shapes found; ±0.6 kcal/mol)

isomer,energy
CCC(Cl)(C=N)C(C)=O,0.0
CCC(Cl)C(=O)CC=N,2.0
CCC(Cl)(C=O)CC=N,6.6
CC[C@@]1(Cl)[C@@H]2C[C@H]1NO2,55.4
CC[C@]1(Cl)[C]NO[C@H]1C,60.5

isomer,energy
CC(=O)[C@@H](C)[C@@H](Cl)CSN,0.0
C=C([C@H](C)O)[C@@H](Cl)CSN,17.0
C=C[C@@](C)(O)[C@@H](Cl)CSN,17.8
C[C@@H]1O[C@@]1(C)[C@@H](Cl)CSN,22.9